Computed reactions, easiest found (gas phase, no zero-point energy; products apart; ±0.03 eV)

reaction, barrier, reaction energy (eV)
N=C(O)Cc1ccc(Cl)cc1>>NC(=O)Cc1ccc(Cl)cc1  1.51  -0.47
N=C(O)Cc1ccc(Cl)cc1>>C=C1C=CC(Cl)=CC1.N=C=O  2.75  +1.59
N=C(O)Cc1ccc(Cl)cc1>>N#CCc1ccc(Cl)cc1.O  2.85  +0.47
N=C(O)Cc1ccc(Cl)cc1>>N=C1CC2(C=CC(Cl)=CC2)O1  3.32  +1.80
N=C(O)Cc1ccc(Cl)cc1>>Cc1ccc(Cl)cc1.N=C=O  3.75  +0.21